Calculated reactions, lowest barriers found (electronic energies, gas phase; relative to separate molecules; products apart, ions in contact)

reactant: CC(Cl)C[SiH](C)C
product: C=CC.C[SiH](C)Cl
barrier: 44.5 ± 0.5 kcal/mol
reaction energy: -6.5 ± 0.5 kcal/mol

reactant: CC(Cl)C[SiH](C)C
product: C=CC[SiH](C)C.Cl
barrier: 48.4 ± 0.5 kcal/mol
reaction energy: +20.2 ± 0.5 kcal/mol

reactant: CC(Cl)C[SiH](C)C
product: C/C=C/[SiH](C)C.Cl
barrier: 51.2 ± 0.5 kcal/mol
reaction energy: +18.7 ± 0.5 kcal/mol

reactant: CC(Cl)C[SiH](C)C
product: C[SiH](C)CCCCl
barrier: 67.0 ± 0.5 kcal/mol
reaction energy: +2.5 ± 0.5 kcal/mol

reactant: CC(Cl)C[SiH](C)C
product: CCC(Cl)[SiH](C)C
barrier: 68.2 ± 0.5 kcal/mol
reaction energy: +1.7 ± 0.5 kcal/mol


reactant: CC[C@@]1([C@H](C)S)C[SiH2]1
product: CC[C@@H]1C[SiH2]S[C@H]1C
barrier: 48.6 ± 0.6 kcal/mol
reaction energy: -51.0 ± 0.6 kcal/mol

reactant: CC[C@@]1([C@H](C)S)C[SiH2]1
product: CC/C(C[SiH3])=C(/C)S
barrier: 49.3 ± 0.6 kcal/mol
reaction energy: -13.1 ± 0.6 kcal/mol

reactant: CC[C@@]1([C@H](C)S)C[SiH2]1
product: C/C=C(/[SiH2]C)C(C)S
barrier: 62.8 ± 2.1 kcal/mol
reaction energy: -19.2 ± 0.6 kcal/mol

reactant: CC[C@@]1([C@H](C)S)C[SiH2]1
product: C.CCC1(C=S)C[SiH2]1
barrier: 85.2 ± 2.1 kcal/mol
reaction energy: +13.2 ± 0.6 kcal/mol


reactant: CC/C(=C/N)COC
product: C=C(C=N)CC.CO
barrier: 40.2 ± 0.6 kcal/mol
reaction energy: +10.8 ± 0.6 kcal/mol

reactant: CC/C(=C/N)COC
product: C=C(CC)CN.C=O
barrier: 52.9 ± 0.6 kcal/mol
reaction energy: +14.3 ± 0.6 kcal/mol

reactant: CC/C(=C/N)COC
product: CCC(C=N)COC
barrier: 77.7 ± 0.6 kcal/mol
reaction energy: 0.0 ± 0.6 kcal/mol


reactant: CC1=CN(O)C=NC1
product: CC1(O)C=NC=NC1
barrier: 45.0 ± 2.1 kcal/mol
reaction energy: -31.2 ± 0.6 kcal/mol

reactant: CC1=CN(O)C=NC1
product: C#N.C=C(C)/C=N/O
barrier: 47.9 ± 0.6 kcal/mol
reaction energy: +12.8 ± 0.6 kcal/mol

reactant: CC1=CN(O)C=NC1
product: C[C@@H]1CN=CN2O[C@@H]12
barrier: 75.0 ± 0.6 kcal/mol
reaction energy: +13.9 ± 0.6 kcal/mol


reactant: CCC(=O)C(=C=CC=O)C#N
product: C#C/C(C#N)=C(/CC)OC=O
barrier: 45.1 ± 0.8 kcal/mol
reaction energy: +5.5 ± 0.8 kcal/mol

reactant: CCC(=O)C(=C=CC=O)C#N
product: CCC(=O)/C(C#N)=C\C=C=O
barrier: 52.6 ± 0.8 kcal/mol
reaction energy: -21.5 ± 0.8 kcal/mol

reactant: CCC(=O)C(=C=CC=O)C#N
product: N=C=C1C(=O)CC/C1=C/C=O
barrier: 97.2 ± 0.8 kcal/mol
reaction energy: -16.0 ± 0.8 kcal/mol

reactant: CCC(=O)C(=C=CC=O)C#N
product: N=C=C1C(=O)CC/C1=C\C=O
barrier: 98.2 ± 0.8 kcal/mol
reaction energy: -14.3 ± 0.8 kcal/mol


reactant: NC1=CC=NC1.NN1C=NOC1
product: N=C1CN=C[C@@H]1[C@H]1NOCN1N
barrier: 27.1 ± 0.8 kcal/mol
reaction energy: -4.9 ± 0.8 kcal/mol

reactant: NC1=CC=NC1.NN1C=NOC1
product: NN1CON2[C@@H]1N1C=C[C@]2(N)C1
barrier: 27.6 ± 0.8 kcal/mol
reaction energy: +7.8 ± 0.8 kcal/mol


reactant: CC(C)=C1C(=O)P1C
product: CP1C(=C=O)C1(C)C
barrier: 21.2 ± 0.6 kcal/mol
reaction energy: -8.4 ± 0.6 kcal/mol

reactant: CC(C)=C1C(=O)P1C
product: C=C(C)C(=C=O)PC
barrier: 31.8 ± 0.6 kcal/mol
reaction energy: -15.0 ± 0.6 kcal/mol

reactant: CC(C)=C1C(=O)P1C
product: C=C(C)/C(C=O)=P/C
barrier: 35.6 ± 0.6 kcal/mol
reaction energy: -9.9 ± 0.6 kcal/mol

reactant: CC(C)=C1C(=O)P1C
product: C=PC(=C=O)C(C)C
barrier: 40.9 ± 2.1 kcal/mol
reaction energy: -12.2 ± 0.6 kcal/mol


reactant: C=C(C(=N)N)N(ON)C(C)O
product: C=C([N-]C(C)O)C(=N)N.[NH2+]=O
barrier: 18.2 ± 2.1 kcal/mol
reaction energy: +12.6 ± 2.2 kcal/mol

reactant: C=C(C(=N)N)N(ON)C(C)O
product: C/C(=N\ON)C(=N)N.C=CO
barrier: 55.6 ± 0.8 kcal/mol
reaction energy: +10.5 ± 0.8 kcal/mol

reactant: C=C(C(=N)N)N(ON)C(C)O
product: C=C1N(C(C)O)ONC1(N)N
barrier: 55.7 ± 0.8 kcal/mol
reaction energy: -3.0 ± 0.8 kcal/mol

reactant: C=C(C(=N)N)N(ON)C(C)O
product: C=C(C#N)N(ON)C(C)O.N
barrier: 68.5 ± 0.8 kcal/mol
reaction energy: +15.4 ± 0.8 kcal/mol